Computed reactant, transition state and product (electronic energies, gas phase; machine-learned potential, ±0.7 kcal/mol)

C=C1O[C@@](CO)(ON)[C@H]1C → C/C=C(/CO)ON.C=C=O (retro-[2+2] cycloaddition)

21
reactant, positions in Å
C 0.3 2.6 1.2
C 0.2 1.4 0.7
O -1.0 0.8 0.3
C -0.3 -0.5 -0.1
C -0.8 -1.6 0.8
O -2.2 -1.6 1.0
O -0.3 -0.7 -1.4
N -1.4 -1.5 -1.8
C 1.1 0.2 0.3
C 2.1 0.5 -0.8
H -0.5 3.2 1.4
H 1.3 3.0 1.5
H -0.3 -1.5 1.8
H -0.5 -2.5 0.3
H -2.4 -0.7 1.3
H -2.2 -0.9 -1.8
H -1.2 -1.7 -2.8
H 1.5 -0.2 1.2
H 1.6 1.0 -1.6
H 2.6 -0.4 -1.1
H 2.9 1.2 -0.4

21
transition state, 30 kcal/mol above the reactant
C 0.2 2.0 1.7
C -0.1 1.4 0.5
O -1.1 1.4 -0.2
C 0.2 -0.8 -0.2
C -0.6 -1.4 0.9
O -2.0 -1.0 0.7
O -0.1 -1.1 -1.4
N -1.1 -2.0 -1.6
C 1.1 0.3 0.1
C 1.8 0.8 -1.1
H -0.4 2.8 2.0
H 1.2 1.9 2.2
H -0.2 -1.1 1.9
H -0.6 -2.5 0.9
H -1.9 -0.0 0.5
H -1.9 -1.7 -1.1
H -1.3 -1.9 -2.6
H 1.6 0.1 1.0
H 1.2 1.2 -1.9
H 2.5 0.1 -1.5
H 2.4 1.7 -0.8

21
product, +9 kcal/mol relative to the reactant
C 0.2 3.0 1.4
C -0.8 2.3 1.0
O -1.8 1.8 0.6
C 0.1 -0.9 -0.2
C -0.8 -1.6 0.8
O -2.1 -1.2 0.6
O -0.3 -0.9 -1.5
N -1.0 -2.1 -1.8
C 1.2 -0.3 0.1
C 2.2 0.4 -0.8
H 0.1 3.8 2.1
H 1.2 2.6 1.1
H -0.4 -1.4 1.8
H -0.8 -2.7 0.6
H -2.2 -0.3 0.7
H -2.0 -1.9 -1.6
H -1.0 -2.1 -2.9
H 1.5 -0.2 1.2
H 1.9 0.1 -1.8
H 3.2 0.1 -0.6
H 2.1 1.5 -0.8

Changing bonds at start, saddle and product (Å; atoms numbered as listed): C2–C9 1.50, 1.71, 3.43; O3–C4 1.48, 2.61, 3.42


CSSC(=O)C1BC1 → C=S.OC(=S)C1BC1

15
reactant, positions in Å
C -2.4 2.1 -0.5
S -2.5 0.6 -1.6
S -0.5 0.2 -1.8
C -0.0 -0.5 -0.2
O -0.8 -0.6 0.7
C 1.4 -1.0 -0.2
B 2.2 -0.4 1.0
C 1.8 -1.9 1.0
H -2.0 1.8 0.4
H -1.8 2.8 -1.0
H -3.4 2.4 -0.4
H 1.8 -1.1 -1.2
H 2.8 0.5 1.4
H 2.5 -2.7 0.7
H 1.0 -2.2 1.6

15
transition state, 53 kcal/mol above the reactant
C -2.6 1.3 -0.3
S -2.1 0.9 -1.9
S 0.2 1.3 -1.9
C 0.5 0.5 -0.5
O -0.2 0.8 0.6
C 1.3 -0.7 -0.4
B 2.3 -0.8 0.8
C 1.2 -1.7 0.8
H -1.2 1.2 0.3
H -2.9 2.3 -0.0
H -2.9 0.5 0.3
H 1.6 -1.1 -1.3
H 3.3 -0.3 1.2
H 1.2 -2.7 0.6
H 0.3 -1.4 1.5

15
product, +33 kcal/mol relative to the reactant
C -2.8 -0.1 -0.4
S -2.2 -0.4 -1.8
S 0.7 1.9 -2.0
C 0.7 1.0 -0.6
O 0.1 1.5 0.5
C 1.3 -0.3 -0.4
B 2.1 -0.5 1.0
C 0.8 -1.2 0.8
H -0.3 2.3 0.3
H -3.6 0.6 -0.2
H -2.4 -0.7 0.5
H 1.7 -0.7 -1.3
H 3.0 -0.1 1.6
H 0.8 -2.3 0.5
H -0.0 -0.9 1.3

Changing bonds at start, saddle and product (Å; atoms numbered as listed): C1–H9 1.09, 1.50, 3.57; S2–S3 2.03, 2.38, 3.70; O5–H9 2.71, 1.12, 0.97


CCC1(C)CC(SN)=N1 → CCC1(C)CC(=S=N)N1 ([1,4] hydrogen shift)

21
reactant, positions in Å
C 1.4 -1.6 1.3
C 1.4 -0.8 0.0
C 0.0 -0.4 -0.4
C -0.9 -1.5 -0.7
C 0.0 0.7 -1.6
C -0.6 1.5 -0.5
S -1.1 3.2 -0.5
N -1.6 3.3 1.1
N -0.6 0.7 0.5
H 0.9 -2.5 1.3
H 0.9 -1.0 2.1
H 2.4 -1.7 1.7
H 1.9 -1.4 -0.8
H 2.0 0.1 0.1
H -0.5 -2.3 -1.4
H -1.9 -1.2 -1.0
H -1.1 -2.1 0.3
H 1.0 1.0 -1.9
H -0.6 0.5 -2.4
H -0.9 3.1 1.8
H -2.4 2.7 1.3

21
transition state, 31 kcal/mol above the reactant
C 1.2 -1.4 1.5
C 1.3 -0.8 0.1
C -0.0 -0.3 -0.5
C -1.0 -1.5 -0.6
C 0.1 0.6 -1.7
C -0.5 1.7 -0.7
S -1.0 3.2 -0.4
N -1.6 2.9 1.1
N -0.6 0.8 0.3
H 0.7 -2.3 1.5
H 0.6 -0.7 2.2
H 2.2 -1.6 1.9
H 1.7 -1.5 -0.6
H 1.9 0.1 0.1
H -0.6 -2.2 -1.3
H -2.0 -1.1 -1.1
H -1.3 -1.9 0.3
H 1.1 0.8 -2.1
H -0.6 0.4 -2.5
H -1.0 3.5 1.7
H -1.1 1.4 1.1

21
product, +24 kcal/mol relative to the reactant
C 1.1 -1.4 1.5
C 1.2 -0.7 0.1
C -0.2 -0.4 -0.5
C -1.0 -1.6 -0.7
C -0.1 0.6 -1.6
C -0.6 1.6 -0.6
S -0.5 3.2 -0.4
N -1.0 3.4 1.2
N -0.9 0.7 0.3
H 0.6 -2.4 1.4
H 0.6 -0.8 2.2
H 2.1 -1.6 1.9
H 1.7 -1.3 -0.6
H 1.8 0.2 0.2
H -0.5 -2.3 -1.4
H -2.0 -1.3 -1.2
H -1.3 -2.1 0.2
H 0.9 0.8 -2.0
H -0.8 0.5 -2.4
H -1.0 4.4 1.4
H -0.8 0.9 1.3

Bond lengths, start to saddle to product (Å; atoms in order): N8–H21 1.01, 1.57, 2.51; N9–H21 2.83, 1.13, 1.01